Isomers, calculated energies in kcal/mol (gas phase, no zero-point energy; best shapes found; ±0.5 kcal/mol)

C#CCC(=C=O)CC < C#CCC#COCC < C#C/C=C/[C]OCC
0, 38, 50

O=C1C=CC=C2OC=CC12 < O=C=C/C=C\c1ccco1 < O=C1C=C[C@@H]2[C@H]3C=CO[C@]132 < O=C=C=C/C=C1\CC=CO1
0, 6, 16, 34

C=C(C(=O)F)C(=O)Cl < O=C=C(Cl)CC(=O)F < C=C(F)C(=O)C(=O)Cl < O=C(Cl)[C@@]12C[C@]1(F)O2
0, 14, 19, 74

C=C(S)C(=O)P < OC(P)C=C=S < OC1C(P)=C1S < OC1(S)C=C1P < O/C(P)=C\[C]S ≈ OC1(P)C=C1S
0, 15, 33, 37, 38, 38

C=CC1=NC=CC1 < C=C1C2CC=CN12 < C1=NC2=CCC1C2 < C1=CC2CN=C1C2
0, 35, 66, 69

NC1=NOCC1 < N=C1CCON1 < C=CC(=N)NO < NC1=CCON1 < CCONC#N
0, 9, 15, 18, 22